Calculated relative energies of isomers, kcal/mol (gas phase, electronic energies; best shapes found; machine-learned potential, ±0.6 kcal/mol)

N=C(CCl)C(=C=O)C=O < N#CC(=C=O)C(O)CCl < N/C(=C\Cl)C(=C=O)C=O < N=C(C=C=O)C(Cl)C=O < N=C1C(=C=O)[C@@H](O)[C@H]1Cl < N#C[C@H](Cl)[C@H](O)C#CO < N=C(C#CO)C(Cl)C=O
0.0, 0.4, 1.4, 6.8, 19.3, 37.5, 41.2